Calculated barriers for different R in [R]C1CN1 (gas phase, electronic energies; closed-shell steps only; lowest routes found)

R = tert-butyl: CC(C)(C)C1CN1 → C/N=C/C(C)(C)C

barrier, kJ/mol
BrC1CN1 → C/N=C/Br: 250 ± 1
CC(=O)OC1CN1 → C/N=C/OC(C)=O: 254 ± 2
COC1CN1 → C/N=C/OC: 260 ± 1
c1ccc(OC2CN2)cc1 → C/N=C/Oc1ccccc1: 262 ± 3
NCC1CN1 → C/N=C/CN: 273 ± 1
C1CC1C1CN1 → C/N=C/C1CC1: 277 ± 2
ClCC1CN1 → C/N=C/CCl: 277 ± 1
C#CCC1CN1 → C#CC/C=N/C: 277 ± 2
c1ccc(C2CN2)cc1 → C/N=C/c1ccccc1: 278 ± 3
c1csc(C2CN2)c1 → C/N=C/c1cccs1: 278 ± 2
Clc1ccc(C2CN2)cc1 → C/N=C/c1ccc(Cl)cc1: 278 ± 3
C=CCC1CN1 → C=CC/C=N/C: 279 ± 2
N#CCC1CN1 → C/N=C/CC#N: 279 ± 2
CC(C)(C)C1CN1 → C/N=C/C(C)(C)C: 279 ± 2
NC(=O)C1CN1 → C/N=C/C(N)=O: 279 ± 2
COCC1CN1 → C/N=C/COC: 279 ± 2
c1ccc(CC2CN2)cc1 → C/N=C/Cc1ccccc1: 279 ± 3
CC(C)C1CN1 → C/N=C/C(C)C: 279 ± 2
CC1CN1 → C/C=N/C: 280 ± 1
c1cc(C2CN2)ccn1 → C/N=C/c1ccncc1: 280 ± 3
C=C(C)C1CN1 → C=C(C)/C=N/C: 280 ± 2
O=C(O)CC1CN1 → C/N=C/CC(=O)O: 281 ± 2
C1N[C@H]1[C@H]1CO1 → C/N=C/C1CO1: 281 ± 2
c1coc(C2CN2)c1 → C/N=C/c1ccco1: 283 ± 2
CP(C)C1CN1 → C/N=C/P(C)C: 283 ± 2
OCCC1CN1 → C/N=C/CCO: 284 ± 2
CS(=O)(=O)C1CN1 → C/N=C/S(C)(=O)=O: 286 ± 2